Easiest reactions found, calculated (gas phase, no zero-point energy; products apart)

# C=C/C=C/C/C=C\O

| product | barrier (kcal/mol) | reaction energy (kcal/mol) |
|---|---|---|
| O/C=C\CC1C=CC1 | 47.9 ± 0.3 | 12.6 ± 0.3 |
| C=C[C@H]1CC[C@H]1C=O | 50.6 ± 2.0 | 0.4 ± 0.3 |
| O[C@H]1CC=C[C@@H]2C[C@@H]12 | 52.9 ± 0.4 | 25.2 ± 0.3 |
| C=CCC1CC=CO1 | 56.7 ± 0.3 | -6.1 ± 0.3 |
| C#CC=C.C=CCO | 77.8 ± 0.3 | 44.3 ± 0.3 |
| C/C=C\C1C/C1=C\O | 81.2 ± 0.3 | 20.3 ± 0.3 |
| C=C=C[C@H]1C[C@@H]1CO | 83.5 ± 0.4 | 24.6 ± 0.3 |